[1,3] hydrogen shift, calculated (gas phase, no zero-point energy; closed-shell steps only; from a machine-learned potential)

(barrier, reaction energy; kJ/mol)
C=CN[C@@H](C)[C@@](O)(F)/C=N/S | C/C=N/[C@@H](C)[C@@](O)(F)/C=N/S | 270 ± 3 | -18 ± 3
C=C/C=C/C(ON)C(=C)C | C=CC/C=C(/ON)C(=C)C | 340 ± 3 | +8 ± 3
CC[C@@H](F)[C@H](Cl)/C=C/O | CC[C@@H](F)[C@H](Cl)CC=O | 255 ± 3 | -27 ± 3
[BH3-]/[NH+]=C/CC#N | BNCCC#N | 115 ± 2 | -142 ± 2
N/N=C\C(N)=O | N=C(O)/C=N\N | 190 ± 2 | +45 ± 2
CC/C(=C\O)CCBr | CCC(C=O)CCBr | 279 ± 2 | -31 ± 2
C[C@H](/C=C\O)S[C@@H](C)S | C[C@H](CC=O)S[C@@H](C)S | 291 ± 3 | -21 ± 3
CNC(O)C(=O)COC | CNC(O)/C(O)=C\OC | 304 ± 3 | +35 ± 3
N#CSc1cc(N)[nH]n1 | N#CSC1=NNC(=N)C1 | 341 ± 3 | +61 ± 3
C[NH2+]CN | CNC[NH3+] | 115 ± 1 | +28 ± 1
C=C(O)/C(N)=C(\C)F | CC(=O)/C(N)=C(\C)F | 231 ± 2 | -45 ± 2
CP1=[NH+]CCC(Br)C=1[O-] | CP1NCCC(Br)=C1O | 281 ± 3 | +7 ± 3
C/C(=N/CO)C(F)C=O | CC(=N/CO)/C(F)=C\O | 298 ± 3 | +29 ± 3
N/N=C/C1C/C1=C/O | N/N=C/[C@@H]1C[C@@H]1C=O | 232 ± 2 | -77 ± 2
C=C(C)C(Cl)=C=CC | C=C/C=C(/Cl)C(=C)C | 299 ± 2 | -51 ± 2